Loss of formaldehyde, calculated (gas phase, electronic energies; relative to separate molecules; products apart, ions in contact; closed-shell steps only)

reaction energy, barrier in kcal/mol
- C=CN(C)OC → C/C=N\C.C=O: -22 ± 1, 36 ± 1
- OCc1ccnc(O)c1 → C=O.Oc1ccccn1: +20 ± 1, 99 ± 1
- COC(=O)/C=C/B(O)O → C=O.O=C=CCB(O)O: +34 ± 1, 71 ± 1
- CN(CO)C(=O)C=N → C=O.CNC(=O)C=N: +14 ± 1, 60 ± 1
- C/C=N/C(C)(OC)ON → C=O.CC/N=C(/C)ON: +15 ± 1, 51 ± 1
- C=[N+]=[N-].CS(=O)(=O)OCCC#N → C=O.CS(=O)OCCC#N.N#N: -34 ± 1, 62 ± 1
- C=CC/C=C/C#[N+]COC → C=CC/C=C/C=[N+]=C.C=O: +8 ± 1, 30 ± 1
- CC/C(C)=C(/CC)CO → C=O.CC/C=C(\C)CC: +19 ± 1, 78 ± 2
- C=C(OC)C1(OC)CN1 → C=O.CO/C(C)=C1/CN1: +24 ± 1, 61 ± 1
- C=C(C)C#CN(CC)OC → C=C(C)C=C=NCC.C=O: -37 ± 1, 25 ± 1
- CON/C(=N/C=O)C1=NC1 → C=O.N=C(NC=O)C1=NC1: -28 ± 1, 45 ± 1
- COC(=O)c1ccnc(O)c1 → C=O.O[C]c1ccnc(O)c1: +90 ± 1, 107 ± 1
- CCC[OH+]COC → C=O.CCC[OH+]C: +6 ± 1, 60 ± 1
- COc1ccc(/C=C/B(O)O)cc1 → C=O.OB(O)/C=C/c1ccccc1: +13 ± 1, 108 ± 1
- OCOC=S → C=O.OC=S: +17 ± 1, 64 ± 1